Calculated reactions and barriers (electronic energies, gas phase; relative to separate molecules; products apart, ions in contact; ±0.6 kcal/mol)

CN1C[C@@H](F)O[C@@:1]1([CH3:2])[Br:3] → CN1CC(F)O[C:1]1=[CH2:2].[BrH:3] (loss of hydrogen bromide): broken C1–Br3, C2–H4; formed Br3–H4; energy change 22.4 kcal/mol; Ea = 21.0 kcal/mol

CN1[CH2:1][C@@H:2]([F:3])O[C@@:4]1(C)[Br:5] → C[n+]1[cH:1][cH:2]o[c:4]1C.[Br-:5].[FH:3] (fragmentation): broken C1–H6, C2–F3, C4–Br5; formed F3–H6; energy change -1.9 kcal/mol; Ea = 62.5 kcal/mol

C[N:1]1C[C@@H](F)O[C@@:2]1([CH3:3])[Br:4] → C[NH+:1]1CC(F)O[C:2]1=[CH2:3].[Br-:4] (loss of bromide): broken C2–Br4, C3–H5; formed N1–H5; energy change 43.2 kcal/mol; Ea = 75.8 kcal/mol

CN1C[C@@H](F)[O:1][C@:2]1(Br)[CH3:3] → CN(CC(F)[OH:1])[C:2](Br)=[CH2:3] (rearrangement): broken O1–C2, C3–H4; formed O1–H4; energy change 21.6 kcal/mol; Ea = 77.9 kcal/mol

C[N:1]1C[C@@H](F)O[C@:2]1(Br)[CH3:3] → C[NH:1]CC(F)O[C:2](Br)=[CH2:3] (rearrangement): broken N1–C2, C3–H4; formed N1–H4; energy change 28.1 kcal/mol; Ea = 96.0 kcal/mol


C1C[CH2:4]N=[CH:3]1.PN[CH:2]=[CH2:1] → PN[C@H:2]([CH3:1])[C@@H:3]1CC[CH:4]=N1 (addition): broken C4–H5; formed C1–H5, C2–C3; energy change -23.2 kcal/mol; Ea = 38.6 kcal/mol

C1=[N:3]CC[CH2:4]1.PN[CH:2]=[CH2:1] → PN[CH:2]([CH3:1])[N:3]1C=[CH:4]CC1 (addition): broken C4–H5; formed C1–H5, C2–N3; energy change -12.6 kcal/mol; Ea = 39.2 kcal/mol

C1C[CH:2]=[N:3]C1.C=CN[PH2:1] → C=CN[PH:1][N:3]1CCC[CH2:2]1 (addition): broken P1–H4; formed P1–N3, H4–C2; energy change -25.7 kcal/mol; Ea = 60.6 kcal/mol